Calculated reaction energies (gas phase, no zero-point energy; products apart, ions in contact; closed-shell steps only; machine-learned potential, ±0.6 kcal/mol)

Reactant: N/C=C(\Br)CCCCl
Product: C=CC/C(Br)=C/N.Cl
Reaction energy: 21 kcal/mol

Reactant: N/C=C(\Br)CCCCl
Product: Br.NC=C=CCCCl
Reaction energy: 39 kcal/mol

Reactant: N/C=C(\Br)CCCCl
Product: C=C(Br)CN.C=CCl
Reaction energy: 35 kcal/mol

Reactant: N/C=C(\Br)CCCCl
Product: N=CC(Br)CCCCl
Reaction energy: 3 kcal/mol

Reactant: N/C=C(\Br)CCCCl
Product: [Cl-].[NH2+]=CC1(Br)CCC1
Reaction energy: 32 kcal/mol

Reactant: N/C=C(\Br)CCCCl
Product: NC[C@@]1(Br)C[C@@H]1CCl
Reaction energy: 15 kcal/mol

Reactant: N/C=C(\Br)CCCCl
Product: N=C/C(Br)=C\CCCl.[H][H]
Reaction energy: 39 kcal/mol